Calculated reactions, lowest barriers found (gas phase, no zero-point energy; products apart)

C=CN1NCCC1Br
1. C/C=[N+]1\[N-]CCC1Br; energy change 54 ± 2 kJ/mol, barrier 183 ± 2 kJ/mol  ([1,4] hydrogen shift)
2. C/C=N\C(Br)CC=N; energy change -43 ± 2 kJ/mol, barrier 248 ± 9 kJ/mol
3. C=[C-]N1[NH2+]CCC1Br; energy change 296 ± 2 kJ/mol, barrier 323 ± 2 kJ/mol  ([1,3] hydrogen shift)

N[C@]12CC[C@H](CS1)O2
1. NC1=CCC(CS)O1; energy change 57 ± 2 kJ/mol, barrier 150 ± 2 kJ/mol
2. N=C1CCC(CS)O1; energy change 13 ± 2 kJ/mol, barrier 176 ± 2 kJ/mol
3. N=C1CCC(O)CS1; energy change 14 ± 2 kJ/mol, barrier 266 ± 2 kJ/mol
4. NC1(O)CCC=CS1; energy change 24 ± 2 kJ/mol, barrier 313 ± 2 kJ/mol
5. N[C@H]1O[C@H]2CS[C@@H]1C2; energy change 10 ± 2 kJ/mol, barrier 323 ± 2 kJ/mol
6. CCC1CSC(=N)O1; energy change 10 ± 2 kJ/mol, barrier 401 ± 2 kJ/mol

CC(N)N(C)C=C=S
1. CC(N)[N+](C)=C=C[S-]; energy change 50 ± 2 kJ/mol, barrier 162 ± 2 kJ/mol  ([1,2] hydrogen shift)
2. C/N=C\C=S.CC=N; energy change 45 ± 2 kJ/mol, barrier 194 ± 3 kJ/mol
3. C/N=C\C=S.C=CN; energy change 58 ± 2 kJ/mol, barrier 218 ± 3 kJ/mol
4. CC=N.CNC=C=S; energy change 76 ± 2 kJ/mol, barrier 243 ± 2 kJ/mol

C=CC(O)(O)N(C)CO
1. C=CC(=O)N(C)CO.O; energy change -31 ± 3 kJ/mol, barrier 125 ± 3 kJ/mol  (loss of water)
2. C=CC(=O)O.CNCO; energy change -10 ± 3 kJ/mol, barrier 136 ± 3 kJ/mol
3. C/N=C/O.CC=C(O)O; energy change 23 ± 3 kJ/mol, barrier 174 ± 3 kJ/mol
4. C=CC(O)(O)NC.C=O; energy change 75 ± 3 kJ/mol, barrier 177 ± 3 kJ/mol  (loss of formaldehyde)
5. CC1OCN(C)C1(O)O; energy change -49 ± 3 kJ/mol, barrier 239 ± 3 kJ/mol
6. C=C.CN(CO)C(=O)O; energy change -45 ± 3 kJ/mol, barrier 280 ± 3 kJ/mol  (loss of ethylene)